Calculated reactions, lowest barriers found (electronic energies, gas phase; reactants and products apart; closed-shell steps only)

Reactant: CC1=COC(C)(N)C1=O
Product: CC(=N)C(=O)C(C)C=O
Barrier: 43.1 ± 0.6 kcal/mol
Reaction energy: 9.9 ± 0.7 kcal/mol

Reactant: CC1=COC(C)(N)C1=O
Product: CC(=N)/C(O)=C(/C)C=O
Barrier: 53.1 ± 0.7 kcal/mol
Reaction energy: 13.7 ± 0.7 kcal/mol

Reactant: CC1=COC(C)(N)C1=O
Product: C=C(N)C(=O)C(C)C=O
Barrier: 83.8 ± 2.1 kcal/mol
Reaction energy: 11.7 ± 0.6 kcal/mol

Reactant: CC1=COC(C)(N)C1=O
Product: CC(=N)O/C=C(/C)C=O
Barrier: 85.2 ± 2.1 kcal/mol
Reaction energy: 15.3 ± 0.6 kcal/mol

Reactant: C=NC(=C)/C(=C\C)C(=N)N
Product: C=C/C(C(=N)N)=C(\C)N=C
Barrier: 38.3 ± 0.7 kcal/mol
Reaction energy: -2.0 ± 0.7 kcal/mol

Reactant: C=NC(=C)/C(=C\C)C(=N)N
Product: C=NC1=C(C(=N)N)C(C)C1
Barrier: 44.3 ± 0.7 kcal/mol
Reaction energy: 2.4 ± 0.7 kcal/mol

Reactant: C=NC(=C)/C(=C\C)C(=N)N
Product: C=C/C(C(=N)N)=C(/C)N=C
Barrier: 67.5 ± 0.7 kcal/mol
Reaction energy: -2.3 ± 0.7 kcal/mol

Reactant: C=NC(=C)/C(=C\C)C(=N)N
Product: C=C[C@]1(C(=N)N)C[C@H]1N=C
Barrier: 75.6 ± 2.1 kcal/mol
Reaction energy: 10.3 ± 0.7 kcal/mol

Reactant: C=NP(/N=C/Br)OC
Product: C#N.CO/P=N\CBr
Barrier: 37.7 ± 0.6 kcal/mol
Reaction energy: 10.4 ± 0.6 kcal/mol

Reactant: C=NP(/N=C/Br)OC
Product: C/N=P/OC.N#CBr
Barrier: 42.9 ± 0.6 kcal/mol
Reaction energy: 18.4 ± 0.6 kcal/mol

Reactant: C=NP(/N=C/Br)OC
Product: C/N=P\N=C\Br.C=O
Barrier: 47.3 ± 0.6 kcal/mol
Reaction energy: 33.0 ± 0.6 kcal/mol

Reactant: CCC(N)NP.FC#CN1N=CS1
Product: CCC(N)N[PH2]=C(F)c1nncs1
Barrier: 9.4 ± 1.0 kcal/mol
Reaction energy: -86.7 ± 0.9 kcal/mol

Reactant: CCC(N)NP.FC#CN1N=CS1
Product: CCC(NP)N/C=N\N(S)C#CF
Barrier: 43.8 ± 0.9 kcal/mol
Reaction energy: -22.3 ± 0.9 kcal/mol

Reactant: C=[N+]=C=C[O-]
Product: [C-]#[N+]C.[C-]#[O+]
Barrier: 23.2 ± 0.4 kcal/mol
Reaction energy: -33.1 ± 0.4 kcal/mol

Reactant: C=[N+]=C=C[O-]
Product: C=NC=C=O
Barrier: 24.9 ± 0.4 kcal/mol
Reaction energy: -26.6 ± 0.4 kcal/mol

Reactant: C=[N+]=C=C[O-]
Product: [C-]#[N+]CC=O
Barrier: 46.2 ± 0.3 kcal/mol
Reaction energy: -29.1 ± 0.4 kcal/mol

Reactant: C=[N+]=C=C[O-]
Product: C=NC#CO
Barrier: 62.6 ± 0.3 kcal/mol
Reaction energy: 6.0 ± 0.4 kcal/mol

Reactant: C=[N+]=C=C[O-]
Product: O/C=C1C=N\1
Barrier: 72.0 ± 0.4 kcal/mol
Reaction energy: 10.7 ± 0.4 kcal/mol

Reactant: C=CN(C)C(C)(OC)[SiH2]CC
Product: C/C=N\C.C=C(OC)[SiH2]CC
Barrier: 53.9 ± 0.8 kcal/mol
Reaction energy: 12.9 ± 0.8 kcal/mol

Reactant: C=CN(C)C(C)(OC)[SiH2]CC
Product: C=CN(C)C(C)[SiH2]CC.C=O
Barrier: 61.7 ± 0.8 kcal/mol
Reaction energy: 11.9 ± 0.8 kcal/mol

Reactant: C=CN(C)C(C)(OC)[SiH2]CC
Product: C/C=N\C.CC/[SiH]=C(/C)OC
Barrier: 63.0 ± 0.8 kcal/mol
Reaction energy: 38.6 ± 0.8 kcal/mol

Reactant: C=CN(C)C(C)(OC)[SiH2]CC
Product: C=C(OC)[SiH2]CC.C=CNC
Barrier: 63.9 ± 0.8 kcal/mol
Reaction energy: 13.8 ± 0.8 kcal/mol

Reactant: C=CN(C)C(C)(OC)[SiH2]CC
Product: C.C=CN(C)/C(OC)=[SiH]/CC
Barrier: 98.8 ± 0.8 kcal/mol
Reaction energy: 34.6 ± 0.8 kcal/mol

Reactant: C1COCNN1.FC1=NCSC1
Product: C1CN(C2=NCSC2)NCO1.F
Barrier: 26.8 ± 0.8 kcal/mol
Reaction energy: -11.7 ± 0.8 kcal/mol

Reactant: C1COCNN1.FC1=NCSC1
Product: FC1(N2COCCN2)CSCN1
Barrier: 37.8 ± 0.8 kcal/mol
Reaction energy: -17.8 ± 0.8 kcal/mol

Reactant: CSC(=O)C=C(O)O
Product: CS/C(O)=C/C(=O)O
Barrier: 4.9 ± 0.6 kcal/mol
Reaction energy: -2.0 ± 0.6 kcal/mol

Reactant: CSC(=O)C=C(O)O
Product: CSC(=O)CC(=O)O
Barrier: 53.4 ± 0.6 kcal/mol
Reaction energy: -6.8 ± 0.6 kcal/mol

Reactant: CSC(=O)C=C(O)O
Product: C=S.O=C=CC(O)O
Barrier: 83.4 ± 0.6 kcal/mol
Reaction energy: 60.1 ± 0.6 kcal/mol

Reactant: C=C(CC)[C@](Cl)(Br)[C@H](C)C=S
Product: C/C=C/SC/C(CC)=C(\Cl)Br
Barrier: 32.4 ± 0.8 kcal/mol
Reaction energy: -0.9 ± 0.8 kcal/mol

Reactant: C=C(CC)[C@](Cl)(Br)[C@H](C)C=S
Product: C/C=C1\CSC[C@@H](C)[C@@]1(Cl)Br
Barrier: 36.8 ± 0.8 kcal/mol
Reaction energy: -21.6 ± 0.8 kcal/mol

Reactant: C=C(CC)[C@](Cl)(Br)[C@H](C)C=S
Product: CC[C@@]1(C)SC=C(C)[C@@]1(Cl)Br
Barrier: 44.8 ± 0.8 kcal/mol
Reaction energy: -24.7 ± 0.8 kcal/mol

Reactant: C=C(CC)[C@](Cl)(Br)[C@H](C)C=S
Product: C=C(CC)/C(Br)=C(/C)C=S.Cl
Barrier: 50.0 ± 0.8 kcal/mol
Reaction energy: 6.2 ± 0.8 kcal/mol

Reactant: C=C(CC)[C@](Cl)(Br)[C@H](C)C=S
Product: C=CC=S.CC/C(C)=C(\Cl)Br
Barrier: 50.0 ± 0.8 kcal/mol
Reaction energy: 19.2 ± 0.8 kcal/mol

Reactant: C=C(CC)[C@](Cl)(Br)[C@H](C)C=S
Product: C=C(CC)C(Cl)(Br)/C(C)=C/S
Barrier: 62.7 ± 0.8 kcal/mol
Reaction energy: -0.9 ± 0.8 kcal/mol

Reactant: CNN(P)C(Cl)(/C=C\O)SS
Product: CNN(P)/C(Cl)=C/C=O.SS
Barrier: 22.9 ± 0.8 kcal/mol
Reaction energy: 8.9 ± 0.8 kcal/mol

Reactant: CNN(P)C(Cl)(/C=C\O)SS
Product: CNN(P)[C@]1(Cl)C[C@@H](O)SS1
Barrier: 51.7 ± 0.9 kcal/mol
Reaction energy: -13.9 ± 0.8 kcal/mol

Reactant: CNN(P)C(Cl)(/C=C\O)SS
Product: C=N.O/C=C\C(Cl)(NP)SS
Barrier: 73.2 ± 0.8 kcal/mol
Reaction energy: -8.5 ± 0.8 kcal/mol

Reactant: O=CCC(=O)F.O=c1[nH]scc1Cl
Product: O=C(F)CC(O)Oc1nscc1Cl
Barrier: 2.8 ± 0.9 kcal/mol
Reaction energy: -21.8 ± 0.9 kcal/mol

Reactant: O=CCC(=O)F.O=c1[nH]scc1Cl
Product: O=CCC(O)(F)Oc1nscc1Cl
Barrier: 8.9 ± 0.9 kcal/mol
Reaction energy: -11.0 ± 0.9 kcal/mol

Reactant: O=CCC(=O)F.O=c1[nH]scc1Cl
Product: O=C(F)/C=C/O[C@H]1SNC(=O)[C@@H]1Cl
Barrier: 40.4 ± 0.9 kcal/mol
Reaction energy: -1.6 ± 0.9 kcal/mol

Reactant: C=NO[C@]1(C)CCC[C@H](C)O1
Product: C=C1CCCC(C)O1.C=NO
Barrier: 56.0 ± 0.8 kcal/mol
Reaction energy: 21.5 ± 0.8 kcal/mol

Reactant: C=NO[C@]1(C)CCC[C@H](C)O1
Product: C=CCCCC(C)(O)ON=C
Barrier: 70.1 ± 0.8 kcal/mol
Reaction energy: 12.5 ± 0.8 kcal/mol

Reactant: C=NO[C@]1(C)CCC[C@H](C)O1
Product: [CH]NO[C@]1(C)CCC[C@H](C)O1
Barrier: 81.7 ± 0.8 kcal/mol
Reaction energy: 38.0 ± 0.8 kcal/mol

Reactant: C=NO[C@]1(C)CCC[C@H](C)O1
Product: C[C@H]1C[C@H]2CNO[C@](C)(C2)O1
Barrier: 108.3 ± 0.8 kcal/mol
Reaction energy: -4.5 ± 0.8 kcal/mol